Loss of carbon dioxide: 4 computed examples (gas phase, no zero-point energy; products apart; closed-shell steps only; from a machine-learned potential, ±0.5 kcal/mol)

(barrier, reaction energy; kcal/mol)
C/C=C(\C(C)=O)C(C)C(=O)O>>C/C=C(/CC)C(C)=O.O=C=O  46  -6
C/C=C/COC(=O)Cl>>C=CC(C)Cl.O=C=O  37  -16
CCOC(C)C(=O)O>>CCOCC.O=C=O  78  -5
NC=C=C(CC(=O)O)OCCl>>CC(=C=CN)OCCl.O=C=O  75  -5